Loss of methanethiol, calculated (electronic energies, gas phase; products apart; closed-shell steps only; machine-learned potential, ±0.6 kcal/mol)

reaction energy in kcal/mol
CS[C@](C)(NSN)[C@@H]1CP1>>C/C(=N\SN)C1CP1.CS  13
C=CCC(=O)C(O)SC>>C=CCC(=O)C=O.CS  21
C=NCONC(C)SC>>C=NCO/N=C/C.CS  11
CCC(O)(CF)SC>>CC/C(O)=C/F.CS  22
O=S(=O)(O)CS>>CS.O=S(=O)=O  26
CPN[C@H]1CC[C@H]1SC>>CPNC1C=CC1.CS  31